Lowest calculated barriers found (gas phase, no zero-point energy; products apart, ions in contact)

product, barrier, reaction energy (kJ/mol)

**CNCOCN=S**
C=NSNC.C=O	95 ± 2	-4 ± 2
C=NS.CNC=O	102 ± 2	-108 ± 2
CN1COCNS1	115 ± 2	-101 ± 2
CNCO/C=N/S	196 ± 9	-98 ± 2
C=NSOCNC	213 ± 9	-55 ± 2

* * *

**COC[O+](COC)COC(C)=O**
COCOCO/C(C)=[O+]\COC	37 ± 2	-18 ± 2
C=O.COC[O+](C)COC(C)=O	262 ± 2	33 ± 2
C=O.COCOC[O+](C)C(C)=O	270 ± 2	58 ± 2
C.C=O.CO/C=[O+]\COC(C)=O	298 ± 2	-27 ± 2
C=C(O)OC[O+](COC)COC	351 ± 2	123 ± 2

* * *

**N#C[C@]12C[C@H](C1)C2=O**
C=CCC(=C=O)C#N	132 ± 2	-68 ± 2
C=C(C#N)CC=C=O	150 ± 2	-77 ± 2